Computed barriers and reaction energies (electronic energies, gas phase; machine-learned potential, ±0.016 eV)

CC1=CCC2=C[C@H:1](C)[C@@H:2]12>>CC1=CCC(/C=[CH:1]/C)=[CH:2]1
broken C1–C2
barrier 1.00 eV, energy change -1.21 eV

C[C:1]1=[CH:2]C[C:3]2=C[C@H:4](C)[C@@H]12>>C[C@H:1]1[C@H]2[C@@:3]3(C=[C:4]2C)C[C@@H:2]13
broken C4–H5; formed C1–H5, C2–C3
barrier 2.80 eV, energy change 1.31 eV

C[C@@H]1[C@H]2C([CH3:1])=[CH:2]C[C:3]2=[CH:4]1>>C[C@@H]1[C@H]2C(=[CH2:1])[C@@H:2]3C[C@:3]23[CH2:4]1
broken C1–H5; formed C2–C3, C4–H5
barrier 3.13 eV, energy change 1.13 eV